Lowest calculated barriers found (gas phase, no zero-point energy; reactants and products apart; closed-shell steps only; machine-learned potential)

**CC1=C(F)NC1.[SiH3]/C=C\C=S**
* C[C@]12CN[C@@]1(F)[C@H]([SiH3])C=CS2, Ea = 58 ± 3 kJ/mol   reaction energy -225 ± 3 kJ/mol
* C[C@]1([C@H](C=S)C[SiH3])CN=C1F, Ea = 86 ± 3 kJ/mol   reaction energy -140 ± 3 kJ/mol
* C=C1CN[C@]1(F)[C@@H](S)/C=C\[SiH3], Ea = 91 ± 3 kJ/mol   reaction energy -112 ± 3 kJ/mol
* C[C@]1([C@H](C=[SiH2])C=S)CN[C@@H]1F, Ea = 159 ± 3 kJ/mol   reaction energy -39 ± 3 kJ/mol
**NCC/C(O)=C\B(O)O**
* C=C(O)CB(O)O.C=N, Ea = 246 ± 3 kJ/mol   reaction energy 133 ± 3 kJ/mol
* CCN.O=C=CB(O)O, Ea = 398 ± 3 kJ/mol   reaction energy 70 ± 3 kJ/mol
* C/C(O)=C\B(O)O.C=N, Ea = 456 ± 3 kJ/mol   reaction energy 111 ± 3 kJ/mol
**C/C(O)=C/B(O)O**
* CC(=O)CB(O)O, Ea = 239 ± 2 kJ/mol   reaction energy -24 ± 2 kJ/mol
* C=C(C)O.O=BO, Ea = 291 ± 2 kJ/mol   reaction energy 150 ± 2 kJ/mol
* C.O=C=CB(O)O, Ea = 373 ± 2 kJ/mol   reaction energy 59 ± 2 kJ/mol
**C/C(O)=C/C#N**
* CC(=O)C=C=N, Ea = 181 ± 2 kJ/mol   reaction energy 72 ± 2 kJ/mol
* [C-]#[N+]/C=C(/C)O, Ea = 250 ± 2 kJ/mol   reaction energy 103 ± 2 kJ/mol
* CC(=O)CC#N, Ea = 260 ± 2 kJ/mol   reaction energy -9 ± 2 kJ/mol
* C.N#CC=C=O, Ea = 397 ± 2 kJ/mol   reaction energy 97 ± 2 kJ/mol
* C=C(O)C=C=N, Ea = 409 ± 2 kJ/mol   reaction energy 131 ± 2 kJ/mol
* CC(O)=C=C=N, Ea = 467 ± 2 kJ/mol   reaction energy 164 ± 2 kJ/mol
**NC(OCF)OCCCS**
* C=O.F.N=COCCCS, Ea = 133 ± 3 kJ/mol   reaction energy 103 ± 3 kJ/mol
* N=COCCCS.OCF, Ea = 183 ± 3 kJ/mol   reaction energy 57 ± 3 kJ/mol
* N=COCF.OCCCS, Ea = 231 ± 3 kJ/mol   reaction energy 60 ± 3 kJ/mol
* C=CCS.NC(O)OCF, Ea = 293 ± 3 kJ/mol   reaction energy 58 ± 3 kJ/mol
* C=CCOC(N)OCF.S, Ea = 310 ± 3 kJ/mol   reaction energy 87 ± 3 kJ/mol
* FCOCCCS.NC=O, Ea = 323 ± 3 kJ/mol   reaction energy -6 ± 3 kJ/mol
**OC/C(O)=C/C1CCC1**
* CCC/C=C/C(=O)CO, Ea = 192 ± 2 kJ/mol   reaction energy -82 ± 2 kJ/mol
* CCC/C=C\C(=O)CO, Ea = 211 ± 2 kJ/mol   reaction energy -75 ± 2 kJ/mol